Isomers by computed energy, eV (electronic energies, gas phase; best shapes found; ±0.02 eV)

isomer,energy
CS(=O)(=O)CC(=O)S,0.00
CS(=O)(=O)CC(O)=S,0.09
CS(=O)(=O)/C=C(/O)S,0.64
CS(=O)(O)=CC(=O)S,1.32
C=S(=O)(O)CC(=O)S,1.98
C=S1(=O)CC(O)(S)O1,2.75

---

isomer,energy
N[C@H]1CC[C@@H](P)C1=O,0.00
N[C@H]1C[C@H](CP)C1=O,0.88
C=CC(P)/C(O)=C/N,1.13
N[C@H]1C[C@@H]2[C@@H](P)[C@]12O,1.79
[NH3+][C@H]1[CH-][C@@H]2[C@@H](P)[C@]12O,4.70